Calculated reactions (gas phase, electronic energies; closed-shell steps only)

O=C1CC[C@@H]2CCC[C@]12CCl

| product | barrier (kcal/mol) | kind |
|---|---|---|
| OC1=CC[C@@H]2CCC[C@]12CCl | 76.9 ± 0.8 | [1,3] hydrogen shift |
| O=CCCC1CCC/C1=C\Cl | 80.8 ± 0.8 |  |

---

CN(C)C(N)(S)C#N

| product | barrier (kcal/mol) | kind |
|---|---|---|
| CNC.N#CC(N)=S | 28.3 ± 0.6 | loss of dimethylamine |
| CN(C)C(=N)C#N.S | 32.5 ± 0.6 | loss of hydrogen sulfide |
| CN(C)C(=[NH2+])C(=N)[S-] | 66.3 ± 0.6 |  |

---

C=C=C(C)P/C(N)=C/C

| product | barrier (kcal/mol) | kind |
|---|---|---|
| CC#CCC(C)C(N)=P | 27.2 ± 0.6 | [3,3] sigmatropic shift |
| C=CC(C)=P.CC#CN | 63.2 ± 0.6 |  |

---

O=C(Cl)CC(F)=C=C=S

| product | barrier (kcal/mol) | kind |
|---|---|---|
| Cl.O=C=CC(F)=C=C=S | 48.5 ± 0.6 | loss of hydrogen chloride |
| O=C(Cl)/C=C(/F)C=C=S | 58.4 ± 0.7 | [1,3] hydrogen shift |
| F.O=C(Cl)C=C=C=C=S | 61.0 ± 0.6 | loss of hydrogen fluoride |
| O=C(Cl)[C@@H]1C(=C=S)[C@H]1F | 61.5 ± 2.1 |  |
| O=C(Cl)CC#CC(F)=S | 61.6 ± 0.6 | [1,3] shift of a group |
| C=C(F)C#CSC(=O)Cl | 62.9 ± 0.7 | [1,5] shift of a group |
| F[C@@]12C#CS[C@@](Cl)(C1)O2 | 67.0 ± 0.7 |  |
| F[C@@]12C#CSO[C@]1(Cl)C2 | 71.7 ± 0.7 |  |
| FC1=CC(Cl)OC1=C=S | 74.9 ± 2.1 |  |

---

NCC1(F)[C@@H](N)[C@@H]1N

| product | barrier (kcal/mol) | kind |
|---|---|---|
| N=CC(F)(CN)CN | 49.0 ± 0.7 |  |
| F.NC=C1[C@@H](N)[C@@H]1N | 69.0 ± 0.6 | loss of hydrogen fluoride |
| F.NCC1=C(N)C1N | 72.8 ± 0.6 | loss of hydrogen fluoride |
| NC[C@]1(F)[C-](N)[C@@H]1[NH3+] | 73.0 ± 0.6 | [1,3] hydrogen shift |

---

CB(N)C(O)OCS

| product | barrier (kcal/mol) | kind |
|---|---|---|
| C=O.CB(N)C=O.S | 41.3 ± 0.6 |  |
| C=S.CB(N)C(O)O | 41.4 ± 0.6 |  |
| CB(N)C=O.OCS | 46.9 ± 0.6 |  |
| CB(N)C(O)OC=S.[H][H] | 81.1 ± 0.6 | loss of hydrogen |

---

C/C=C(/CCC)C1=NCCN1

| product | barrier (kcal/mol) | kind |
|---|---|---|
| C=CC(CCC)=C1NCCN1 | 33.4 ± 0.8 | [1,5] hydrogen shift |
| C=C.C=C(CC)C1=NCCN1 | 61.1 ± 0.8 | loss of ethylene |
| C/C=C(/CCC)C(=N)N1CC1 | 80.2 ± 2.1 | [1,3] shift of a group |

---

NCC(C=O)CS

| product | barrier (kcal/mol) | kind |
|---|---|---|
| C=S.NC/C=C/O | 44.0 ± 0.5 |  |
| C=N.O/C=C/CS | 44.9 ± 0.5 |  |
| NC[C@@H]1CS[C@@H]1O | 46.5 ± 0.5 |  |
| C=C(C=O)CS.N | 55.2 ± 0.5 | loss of ammonia |
| C=C(C=O)CN.S | 69.5 ± 0.5 | loss of hydrogen sulfide |
| NC/C(=C\O)CS | 74.6 ± 0.5 | [1,3] hydrogen shift |
| C=S.NCCC=O | 84.5 ± 0.5 |  |

---

C=NC(C)=C=C(C)P

| product | barrier (kcal/mol) | kind |
|---|---|---|
| CC1=NC/C1=C(/C)P | 29.6 ± 0.6 | ring closure (ring of 4) |
| C=N/C(C)=C\C(C)=P | 42.3 ± 0.6 | [1,3] hydrogen shift |
| CC#C/C(C)=N\CP | 43.5 ± 0.6 | [1,5] shift of a group |
| C#N.CC#CC(C)P | 45.4 ± 0.6 | loss of hydrogen cyanide |
| C/N=C(/C)C1=C(P)C1 | 57.0 ± 0.6 |  |
| C=N/C(C)=C\C(=C)P | 66.2 ± 0.6 | [1,3] hydrogen shift |
| CC/N=C(/C)C#CP | 69.6 ± 0.6 | [1,5] shift of a group |

---

CC(=C=S)N1C=C1C

| product | barrier (kcal/mol) | kind |
|---|---|---|
| CC#CSC1N=C1C | 7.0 ± 0.6 | [3,3] sigmatropic shift |
| C[C@@]12[C@H]3C(=S)[C@]1(C)N32 | 19.8 ± 0.6 |  |

---

F[C@@]1(Cl)N2C[C@]21Br

| product | barrier (kcal/mol) | kind |
|---|---|---|
| FC1=NCC1(Cl)Br | 34.7 ± 0.5 |  |

---

COC(=O)CC(C)(O)CO

| product | barrier (kcal/mol) | kind |
|---|---|---|
| CO[C@@]1(O)C[C@@](C)(O)CO1 | 45.2 ± 0.4 |  |
| CO[C@@]1(O)C[C@](C)(CO)O1 | 55.5 ± 0.4 |  |
| COC(=O)/C=C(/C)CO.O | 66.2 ± 0.4 | loss of water |
| COC(=O)C/C(C)=C/O.O | 77.7 ± 0.4 | loss of water |
| CO/C(O)=C/C(C)(O)CO | 79.1 ± 0.4 | [1,3] hydrogen shift |
| C.COC(=O)CC(=O)CO | 88.8 ± 0.4 | loss of methane |
| CC(=O)CO.COC(C)=O | 89.4 ± 0.4 |  |
| C=O.COC(=O)CC(C)O | 101.8 ± 0.4 | loss of formaldehyde |